Partners for O=C=CCc1ccco1: lowest calculated barriers found (electronic energies, gas phase; relative to separate molecules; closed-shell steps only)

| partner | products | barrier (kcal/mol) | reaction energy (kcal/mol) |
|---|---|---|---|
| ozone | O=C=CCC1=C[C@H]2OOO[C@H]2O1 | 4.3 ± 0.8 | -48.6 ± 0.8 |
| acetic acid | CC(=O)OC(=O)CCc1ccco1 | 14.1 ± 0.5 | -27.2 ± 0.5 |
| 2-methoxybutadiene | C=CC1(OC)C/C(=C\Cc2ccco2)O1 | 24.4 ± 2.1 | -11.0 ± 0.6 |
| hydrogen peroxide | OO/C(O)=C/Cc1ccco1 | 32.6 ± 0.5 | -17.1 ± 0.4 |
| methyl vinyl ether | CO[C@H](C)[C@H]1C=CO/C1=C\C=C=O | 39.5 ± 0.5 | -11.6 ± 0.5 |
| hydroxylamine | NOC(=O)CCc1ccco1 | 40.7 ± 0.8 | -41.0 ± 0.8 |